[1,5] hydrogen shift, calculated barrier (gas phase, electronic energies; closed-shell steps only; machine-learned potential)

(barrier; kcal/mol)
- C/C(=C/O)C(=S)CN(C)C → C/C(C=O)=C(/S)CN(C)C: 7.5 ± 0.7
- CC1=C(F)C=NC1 → CC1C=NC=C1F: 32.6 ± 0.5
- C=Cc1c(NS)coc1CBr → C/C=c1/c(NS)co/c1=C/Br: 46.9 ± 0.8
- N#C/C=C\CC#N → N#C/C=C/C=C=N: 58.9 ± 0.5
- N#C/C=C\CO → N=C=C/C=C/O: 60.9 ± 0.4
- N#C/C=C\CC(=O)O → N=C=C/C=C\C(=O)O: 63.6 ± 0.6
- O=C=C1CONC=C1Cl → O=CC1=C(Cl)C=NOC1: 65.9 ± 0.7
- N#C/C=C/CN → N=C=C/C=C\N: 94.5 ± 0.4
- N#C/C=C/CN → N=C=C/C=C/N: 95.6 ± 0.4
- Cc1ccccc1 → C=C1C=CCC=C1: 98.8 ± 0.3